Calculated reaction path (gas phase, electronic energies; machine-learned potential, ±0.5 kcal/mol)

O=C(O)[C@H]1N[C@@H]1CCl → [O-]/C(O)=C/[NH+]=C/CCl (ring opening)

Start (Å)
C -0.2 -0.5 0.6
N 1.2 -0.2 0.6
C 0.3 0.6 -0.2
C -0.7 -1.7 -0.0
O -1.8 -2.3 0.3
O 0.0 -2.2 -1.1
C 0.0 2.0 0.2
Cl 1.2 3.1 -0.5
H -0.7 -0.3 1.6
H 1.7 -0.9 -0.0
H 0.2 0.4 -1.3
H -0.4 -2.9 -1.4
H 0.1 2.1 1.3
H -0.9 2.4 -0.1

Saddle point (Å), 41.9 kcal/mol above the start
C -0.3 -0.9 0.7
N 0.7 -0.0 0.2
C -0.1 0.9 -0.3
C -0.5 -2.2 0.1
O -1.3 -3.0 0.5
O 0.4 -2.5 -0.9
C 0.0 2.4 0.1
Cl 1.7 2.9 -0.4
H -0.9 -0.6 1.5
H 1.6 -0.3 -0.1
H -0.8 0.6 -1.1
H 0.2 -3.4 -1.1
H -0.0 2.5 1.1
H -0.7 3.0 -0.4

Product (Å), 11.3 kcal/mol from the start
C -0.9 -1.2 0.2
N -0.2 0.0 0.0
C -0.6 1.2 0.1
C -0.1 -2.4 0.0
O -0.6 -3.5 0.2
O 1.2 -2.2 -0.3
C 0.3 2.4 -0.0
Cl 1.9 2.0 -0.8
H -1.9 -1.2 0.5
H 0.8 -0.1 -0.2
H -1.7 1.4 0.3
H 1.6 -3.0 -0.4
H 0.5 2.9 0.9
H -0.2 3.2 -0.7

Bond lengths, start to saddle to product (Å; atoms in order): C1–C3 1.49, 2.05, 2.42


C/N=C(\C)OCS → C/[NH+]=C(\C)OC[S-] ([1,5] hydrogen shift)

Start (Å)
C -0.7 1.7 -1.0
N -0.6 0.5 -0.1
C 0.4 -0.2 -0.3
C 1.6 -0.1 -1.2
O 0.5 -1.4 0.5
C -0.5 -1.7 1.4
S -0.5 -0.7 2.9
H -0.8 1.4 -2.0
H 0.1 2.3 -0.9
H -1.6 2.2 -0.7
H 1.4 -0.6 -2.1
H 1.7 1.0 -1.4
H 2.5 -0.5 -0.7
H -1.5 -1.5 0.9
H -0.4 -2.7 1.7
H -1.0 0.4 2.4

Saddle point (Å), 14.1 kcal/mol above the start
C -0.6 1.9 -0.5
N -0.5 0.5 0.1
C 0.4 -0.3 -0.3
C 1.4 -0.1 -1.3
O 0.5 -1.5 0.3
C -0.5 -1.8 1.3
S -0.7 -0.6 2.6
H -0.7 1.8 -1.6
H 0.3 2.5 -0.3
H -1.5 2.3 -0.1
H 1.1 -0.7 -2.2
H 1.5 0.9 -1.6
H 2.4 -0.5 -1.0
H -1.5 -1.9 0.8
H -0.2 -2.8 1.7
H -0.8 0.3 1.3

Product (Å), 12.5 kcal/mol from the start
C -0.7 1.8 -0.6
N -0.5 0.5 0.0
C 0.4 -0.3 -0.2
C 1.4 -0.1 -1.3
O 0.6 -1.4 0.4
C -0.4 -1.8 1.5
S -0.6 -0.5 2.8
H -0.8 1.6 -1.7
H 0.1 2.5 -0.4
H -1.7 2.2 -0.3
H 0.9 -0.1 -2.3
H 1.9 0.9 -1.2
H 2.2 -0.8 -1.3
H -1.3 -2.0 1.0
H 0.1 -2.7 1.9
H -0.9 0.4 1.0

Bond lengths, start to saddle to product (Å; atoms in order): S7–H16 1.34, 1.66, 1.97; N2–H16 2.52, 1.24, 1.07


NC(=O)[C@H]1N[C@@H]1F → N/C([O-])=C/[NH+]=C/F (ring opening)

Start (Å)
C 0.9 -1.2 0.5
N -0.3 -1.7 0.1
C -0.2 -0.3 0.5
F 1.4 -1.6 1.8
C -0.3 0.7 -0.7
N -0.6 1.9 -0.4
O 0.1 0.3 -1.8
H 1.8 -1.1 -0.1
H -0.3 -1.8 -0.9
H -0.8 -0.1 1.4
H -0.8 2.2 0.6
H -0.6 2.6 -1.1

Saddle point (Å), 40.1 kcal/mol above the start
C 1.2 -1.5 0.8
N 0.0 -1.5 0.1
C -0.3 -0.1 0.4
F 1.4 -2.5 1.7
C -0.4 0.7 -0.8
N -0.8 2.0 -0.6
O -0.3 0.3 -1.9
H 2.0 -0.9 0.6
H -0.3 -2.0 -0.6
H -0.6 0.1 1.3
H -0.8 2.4 0.4
H -0.8 2.7 -1.3

Product (Å), 18.3 kcal/mol from the start
C 1.2 -1.7 1.2
N 0.5 -1.0 0.3
C 0.1 0.3 0.4
F 1.5 -2.9 0.8
C -0.7 0.6 -0.8
N -1.3 1.9 -0.9
O -0.9 -0.2 -1.7
H 1.6 -1.4 2.1
H 0.2 -1.4 -0.5
H 0.3 0.9 1.2
H -0.9 2.6 -0.3
H -1.6 2.1 -1.8

Changing bonds at start, saddle and product (Å; atoms numbered as listed): C1–C3 1.48, 2.03, 2.44